[4+2] cycloaddition: 10 computed examples (electronic energies, gas phase; relative to separate molecules; from a machine-learned potential)

(barrier; eV)
C=C/C=C/OC.CC(=O)CC=O → CO[C@@H]1C=CCO[C@@]1(C)CC=O: 1.39 ± 0.02
C=O.Oc1ccccc1 → OC1=C[C@@H]2C=C[C@H]1OC2: 1.74 ± 0.02
C=CC(=C)C.O=C(O)c1ccco1 → C=C[C@@]1(C)C[C@]2(C(=O)O)C=C[C@H]1O2: 1.18 ± 0.02
N#CC=O.c1ccoc1 → N#C[C@@H]1O[C@H]2C=C[C@@H]1O2: 0.78 ± 0.03
C1=CCC=C1.Nc1ccc(C=O)cc1 → NC1=C[C@@H]2[C@H]3C=C[C@H](C3)[C@]2(C=O)C=C1: 1.27 ± 0.04
O=CCO.c1c[nH]cn1 → OC[C@@H]1O[C@@H]2C=N[C@H]1N2: 1.35 ± 0.03
COC(=O)c1ccco1.c1cc[nH]c1 → COC1=C2OC=C[C@@H]2[C@@H]2C=CN[C@@H]2O1: 2.28 ± 0.04
C=CC(=C)C.COc1ccc(C=O)cc1 → C=C(C)[C@@H]1C[C@H]2C=C(OC)C=CC2=CO1: 1.74 ± 0.03
CC(=O)C=O.c1ccncc1 → C[C@@]1(C=O)O[C@H]2C=C[C@@H]1N=C2: 1.52 ± 0.03
Oc1ccccc1.[SiH3]c1ccco1 → O[C@@]12C=CC=C[C@@H]1[C@]1([SiH3])C=C[C@H]2O1: 2.02 ± 0.04